Computed reactions, easiest found (gas phase, no zero-point energy; relative to the pair in contact; products in contact; ±0.8 kcal/mol)

reaction, barrier, reaction energy (kcal/mol)
C#CCCOC(=O)OC.O=[N+]=O>>C#CC1CO/C(=[O+]/C)O1.O=[NH+][O-]  27.4  -30.6
COC(=O)OCC(N)=O.O=[N+]=O>>C/[O+]=C(\O)O/C=C(/N)O[N+](=O)[O-]  34.6  29.2